[1,3] shift of a group: 10 computed examples (gas phase, no zero-point energy; closed-shell steps only)

(barrier, reaction energy; kcal/mol)
O=C=C(F)C(O)O → O=C(O)/C(F)=C/O: 30.1 ± 0.5, -34.6 ± 0.5
C=NC(C)(N)S → C/C(N)=N\CS: 32.9 ± 0.4, -11.7 ± 0.4
C[Si](O)(F)CC=O → C=CO[Si](C)(O)F: 33.5 ± 0.5, -14.4 ± 0.5
C=C(C#CSC)C#CN(C)O → C=C(C#CSC)C(O)=C=NC: 45.4 ± 2.2, -45.7 ± 0.8
CC(F)(P)N(O)/C(S)=C\F → C[C@](F)(P)/N=C(\S)[C@H](O)F: 46.2 ± 2.1, -55.3 ± 0.7
C#CC(O)(O)S → OC(O)=C=CS: 49.7 ± 0.4, -4.3 ± 0.4
CN1CNCCC1C(F)=C=O → CN1/C=C(\F)C(=O)CCNC1: 53.9 ± 0.8, 10.6 ± 0.8
O=C[C@@H]1[C@H]2[C@H](CCl)[C@@H]12 → ClC[C@H]1[C@@H]2C=CO[C@@H]21: 54.5 ± 2.1, -17.3 ± 0.6
CC/C(F)=C(/C)C(=O)F → CCC(F)(F)C(C)=C=O: 54.6 ± 0.6, 12.7 ± 0.6
CC1(Br)CC=CN1 → C[C@]1(Br)C[C@@H]1C=N: 73.0 ± 2.1, 21.4 ± 0.5